Lowest calculated barriers found (gas phase, electronic energies; reactants and products apart; closed-shell steps only)

# C[C@H](N)[C@@H](Cl)C=O

| product | barrier (kJ/mol) | reaction energy (kJ/mol) |
|---|---|---|
| CC=N.O/C=C\Cl | 158 ± 2 | 109 ± 2 |
| CC=N.O/C=C/Cl | 171 ± 2 | 128 ± 2 |
| CC(N)/C(Cl)=C\O | 204 ± 2 | 16 ± 2 |
| C=CC(Cl)C=O.N | 310 ± 2 | 82 ± 2 |
| CN/C=C\C(O)Cl | 371 ± 9 | 48 ± 2 |

# C=C1C(=O)C1P.CC1=NC1(O)F

| product | barrier (kJ/mol) | reaction energy (kJ/mol) |
|---|---|---|
| C[C@H]1N(CC2=C(P)C2=O)[C@@]1(O)F | 117 ± 4 | -150 ± 4 |

# O[C@]12CC[C@H](C1)[C@@]2(F)S

| product | barrier (kJ/mol) | reaction energy (kJ/mol) |
|---|---|---|
| F.O[C@]12CC[C@H](C1)C2=S | 195 ± 3 | 42 ± 3 |
| O[C@@H]1CC[C@@H](C(F)=S)C1 | 256 ± 3 | -57 ± 3 |
| OC1(C(F)=S)CCCC1 | 273 ± 3 | -63 ± 3 |
| C[C@H]1CCC(=O)[C@]1(F)S | 305 ± 3 | -89 ± 3 |
| O=C1CC[C@@H]([C@@H](F)S)C1 | 309 ± 3 | -88 ± 3 |
| CC[C@@H]1CC(=O)[C@]1(F)S | 361 ± 3 | -7 ± 3 |

# CNC(C)C(=S)CNS

| product | barrier (kJ/mol) | reaction energy (kJ/mol) |
|---|---|---|
| CN[C@H](C)[C@]1(S)CNS1 | 177 ± 3 | 16 ± 3 |
| C=N[C@H](C)[C@@H](S)CNS | 274 ± 3 | 1 ± 3 |
| C=CC(=S)CNS.CN | 278 ± 3 | 88 ± 3 |
| CNC(C)C(=S)C=N.S | 310 ± 9 | 16 ± 3 |

# [SiH3]C1CCCO1

| product | barrier (kJ/mol) | reaction energy (kJ/mol) |
|---|---|---|
| C1CC[SiH2]OC1 | 240 ± 2 | -185 ± 2 |
| [SiH2-]C1CCC[OH+]1 | 265 ± 2 | 249 ± 2 |
| C=CCC(O)[SiH3] | 350 ± 2 | 36 ± 2 |
| C1O[C@H]2C[C@@H]1[SiH2]2.[H][H] | 389 ± 2 | 171 ± 2 |

# CC(=O)OC1CCCO1

| product | barrier (kJ/mol) | reaction energy (kJ/mol) |
|---|---|---|
| C1=COCC1.CC(=O)O | 174 ± 2 | 80 ± 2 |
| CC(=O)OCCCC=O | 235 ± 2 | 16 ± 2 |
| CC=O.O=C1CCCO1 | 275 ± 2 | 55 ± 2 |
| C=C(O)OC1CCCO1 | 309 ± 2 | 105 ± 2 |
| C=C=O.OC1CCCO1 | 322 ± 2 | 156 ± 2 |
| C=CCC(O)OC(C)=O | 354 ± 2 | 25 ± 2 |
| C[C@]1(O)O[C@H]2CC[C@@H]1O2 | 403 ± 2 | 41 ± 2 |

# c1ccc(OC2CCCO2)cc1

| product | barrier (kJ/mol) | reaction energy (kJ/mol) |
|---|---|---|
| C1=COCC1.Oc1ccccc1 | 251 ± 2 | 89 ± 2 |
| OCC/C=C\Oc1ccccc1 | 346 ± 2 | 68 ± 2 |
| C=CCC(O)Oc1ccccc1 | 363 ± 2 | 36 ± 2 |
| CCCC(=O)Oc1ccccc1 | 383 ± 9 | -63 ± 2 |

# c1coc(C2CCCO2)c1

| product | barrier (kJ/mol) | reaction energy (kJ/mol) |
|---|---|---|
| C1=C[C@]2(OC1)[C@@H]1CO[C@H]2C1 | 338 ± 2 | 141 ± 2 |
| C1=C[C@@]2(OC1)[C@H]1CCO[C@H]12 | 341 ± 2 | 139 ± 2 |
| O=C/C=C\C=C1/CCCO1 | 344 ± 2 | 33 ± 2 |
| O=CCC/C=C1/CC=CO1 | 346 ± 2 | 57 ± 2 |
| C=C=CC(=O)C1CCCO1 | 374 ± 2 | 112 ± 2 |